Calculated relative energies of isomers, kcal/mol (electronic energies, gas phase; best shapes found)

isomer,energy
C=C(C)C1=C(C)[SiH](CCN)[SiH2]1,0.0
C=C1C(=C(C)C)[SiH2][SiH]1CCN,3.6 ± 0.8
CC1(C)CC2=C1[SiH2][SiH]2CCN,15.2 ± 0.8

---

isomer,energy
C=C(O)/[N+]([S-])=C(\C)O,0.0
CC1(O)C(=O)CN1S,12.6 ± 2.1
C[C@@]1(O)N2SC[C@@]21O,24.2 ± 2.1
C=C(O)C(C)(O)N=S,24.6 ± 2.1

---

isomer,energy
N/C(=C\C(=S)CCl)O[SiH3],0.0
N=C=C([SiH2]O)C(S)CCl,5.9 ± 0.6
N/C(=C/C(=S)CCl)O[SiH3],8.3 ± 0.6
NC(=C=C(S)CCl)O[SiH3],34.1 ± 0.6

---

isomer,energy
C#CC/C=N\C(=O)CC(=C)C,0.0
C#C/C=C\N=C(/O)CC1CC1,9.3 ± 0.8
C#CC/C=N\C(=O)CC1CC1,9.5 ± 0.8
C#C/C=C/N=C(\O)CC1CC1,11.1 ± 0.8